Easiest reactions found, calculated (electronic energies, gas phase; reactants and products apart; from a machine-learned potential)

Start: O=C1CCC(O)(O)C1
→ C=C(O)CCC(=O)O: barrier 45 ± 1 kcal/mol   energy change 0 ± 1 kcal/mol
→ O.O=C1CCC(=O)C1: barrier 49 ± 1 kcal/mol   energy change 10 ± 1 kcal/mol
→ O.O=C1C=C(O)CC1: barrier 62 ± 1 kcal/mol   energy change 10 ± 1 kcal/mol
→ OC1=CC(O)(O)CC1: barrier 76 ± 1 kcal/mol   energy change 11 ± 1 kcal/mol
→ OC1=CCC(O)(O)C1: barrier 76 ± 1 kcal/mol   energy change 12 ± 1 kcal/mol
→ CCC(=O)CC(=O)O: barrier 78 ± 1 kcal/mol   energy change -8 ± 1 kcal/mol

Start: COCCOC(C)(C)F
→ C=C(C)OCCOC.F: barrier 49 ± 1 kcal/mol   energy change 19 ± 1 kcal/mol
→ C=COC.CC(C)(O)F: barrier 72 ± 1 kcal/mol   energy change 9 ± 1 kcal/mol
→ CC1(F)CCCO1.CO: barrier 98 ± 1 kcal/mol   energy change -4 ± 1 kcal/mol

Start: C=C/C(O)=C\O.Nc1ncoc1N
→ N=C1OC=NC1(N)CC/C(O)=C\O: barrier 36 ± 1 kcal/mol   energy change -21 ± 1 kcal/mol

Start: CC1=C(C)O[C@@](O)(Br)[C@H](N)O1
→ Br.CC1=C(C)OC(N)C(=O)O1: barrier 20 ± 1 kcal/mol   energy change 2 ± 1 kcal/mol
→ CC(=O)[C@H](C)O[C@@H](N)C(=O)Br: barrier 47 ± 1 kcal/mol   energy change -4 ± 1 kcal/mol
→ CC(=O)[C@@H](C)O[C@@](O)(Br)C=N: barrier 50 ± 1 kcal/mol   energy change 3 ± 1 kcal/mol
→ C/C(O)=C(\C)OC(O)(Br)C=N: barrier 57 ± 1 kcal/mol   energy change 16 ± 1 kcal/mol
→ CC(=O)C(C)(Br)O/C(O)=C\N: barrier 60 ± 2 kcal/mol   energy change 9 ± 1 kcal/mol
→ C=C=C(C)OC(N)C(O)(O)Br: barrier 80 ± 1 kcal/mol   energy change 28 ± 1 kcal/mol

Start: CS(=O)c1ccc(C(F)F)cc1
→ [CH2-][S+](O)c1ccc(C(F)F)cc1: barrier 51 ± 1 kcal/mol   energy change 30 ± 1 kcal/mol
→ [CH2-][S+]1OC2CC(C(F)F)=CC=C21: barrier 120 ± 1 kcal/mol   energy change 61 ± 1 kcal/mol

Start: CC1(OC(N)(N)O)CO1
→ CC1(O)CO1.NC(N)=O: barrier 18 ± 1 kcal/mol   energy change -10 ± 1 kcal/mol
→ CC1(OC(N)=O)CO1.N: barrier 36 ± 1 kcal/mol   energy change -10 ± 1 kcal/mol
→ CC1(OC(=N)O)CO1.N: barrier 53 ± 1 kcal/mol   energy change 10 ± 1 kcal/mol
→ C=C(CO)OC(N)(N)O: barrier 55 ± 1 kcal/mol   energy change -5 ± 1 kcal/mol
→ C=C1CO1.NC(N)(O)O: barrier 73 ± 1 kcal/mol   energy change 30 ± 1 kcal/mol

Start: CC1=CCOC(=O)C1C
→ C=C/C(C)=C/C.O=C=O: barrier 41 ± 1 kcal/mol   energy change -2 ± 1 kcal/mol
→ C=C/C(C)=C\C.O=C=O: barrier 48 ± 1 kcal/mol   energy change -1 ± 1 kcal/mol
→ C.Cc1ccoc(=O)c1: barrier 73 ± 1 kcal/mol   energy change 5 ± 1 kcal/mol
→ C/C(=C/C=O)C(C)C=O: barrier 74 ± 1 kcal/mol   energy change 19 ± 1 kcal/mol

Start: CC1C(=O)N1C.S=CCC1CP1
→ CN[C@@H](C)C(=O)P1C[C@H]1CC=S: barrier 46 ± 1 kcal/mol   energy change -38 ± 1 kcal/mol
→ C[C@@H]1[C@H](OP2C[C@H]2CC=S)N1C: barrier 50 ± 1 kcal/mol   energy change -24 ± 1 kcal/mol
→ C[C@@H]1N(C)[C@@]1(O)P1C[C@H]1CC=S: barrier 56 ± 1 kcal/mol   energy change -19 ± 1 kcal/mol